Lowest calculated barriers found (gas phase, no zero-point energy; products apart; closed-shell steps only)

Reactions of C=C1C[C@](N)(OC)[C@@H]1O

| product | barrier (eV) | reaction energy (eV) | kind |
|---|---|---|---|
| C=C1CC(=N)C1O.CO | 2.38 ± 0.03 | 0.88 ± 0.03 | loss of methanol |
| C=C(C)C(O)C(=N)OC | 2.43 ± 0.03 | -0.77 ± 0.03 |  |

* * *

Reactions of C=C(C)C(N)C=O

| product | barrier (eV) | reaction energy (eV) | kind |
|---|---|---|---|
| C=C(C)C(=[NH2+])C[O-] | 2.05 ± 0.02 | 1.98 ± 0.02 | [1,2] hydrogen shift |
| C[C@H]1C[C@]1(N)C=O | 2.51 ± 0.02 | 0.06 ± 0.02 |  |
| C=C1C[C@H](O)[C@H]1N | 2.60 ± 0.02 | 0.57 ± 0.02 |  |
| C=C(C)[C@H]1N[C@H]1O | 2.66 ± 0.02 | 0.76 ± 0.02 |  |
| C=C(C)/C(N)=C\O | 2.95 ± 0.02 | 0.20 ± 0.02 | [1,3] hydrogen shift |
| C=C1COCC1N | 3.37 ± 0.09 | 0.21 ± 0.02 |  |

* * *

Reactions of C=C1NCCC(Br)C1=C

| product | barrier (eV) | reaction energy (eV) | kind |
|---|---|---|---|
| C=C1C(C)=NCCC1Br | 2.55 ± 0.03 | -0.33 ± 0.03 | [1,3] hydrogen shift |
| C=CC(Br)C(=C)C(C)=N | 3.16 ± 0.03 | 0.49 ± 0.03 |  |
| C=C1[C-](C)[NH+]=CCC1Br | 3.54 ± 0.03 | 0.82 ± 0.03 | [1,4] hydrogen shift |
| C=C1N2CC[C@H](Br)[C@]12C | 3.96 ± 0.03 | 0.92 ± 0.03 |  |
| C=NC(=C)C(=C)C(C)Br | 4.93 ± 0.03 | 0.77 ± 0.03 |  |

* * *

Reactions of CC(N)OC(C)(C)N

| product | barrier (eV) | reaction energy (eV) | kind |
|---|---|---|---|
| C=C(C)N.CC(N)O | 2.18 ± 0.02 | 0.74 ± 0.02 |  |
| CC(C)=N.CC(N)O | 2.23 ± 0.02 | 0.57 ± 0.02 |  |
| CC(C)(N)O.CC=N | 2.30 ± 0.02 | 0.61 ± 0.02 |  |
| C=CN.CC(C)(N)O | 2.51 ± 0.03 | 0.74 ± 0.02 |  |
| C=C(C)OC(C)N.N | 3.28 ± 0.02 | 0.68 ± 0.02 | loss of ammonia |
| C[C@H](N)O[C@H](C)CN | 5.36 ± 0.03 | 0.31 ± 0.02 |  |

* * *

Reactions of CNCC([SiH2]C)C(C)=N

| product | barrier (eV) | reaction energy (eV) | kind |
|---|---|---|---|
| C=CC(C)=N.CN[SiH2]C | 1.72 ± 0.03 | 0.27 ± 0.03 |  |
| CNC/C([SiH2]C)=C(/C)N | 2.90 ± 0.03 | 0.00 ± 0.03 | [1,3] hydrogen shift |
| CC#N.CNCC[SiH2]C | 4.33 ± 0.03 | 0.32 ± 0.03 |  |
| C.CNCC(C#N)[SiH2]C | 4.33 ± 0.03 | 0.19 ± 0.03 | loss of methane |

* * *

Reactions of C=C(CC)CC(C)(N)C#CC

| product | barrier (eV) | reaction energy (eV) | kind |
|---|---|---|---|
| C#CC.C=C(CC)CC(C)=N | 3.27 ± 0.03 | 0.79 ± 0.03 |  |

* * *

Reactions of NO[C@H]1CC(=O)N([C@@H](F)Cl)C1

| product | barrier (eV) | reaction energy (eV) | kind |
|---|---|---|---|
| O=C1C[C@@H](CN[C@@H](F)Cl)ON1 | 2.47 ± 0.03 | 0.35 ± 0.03 |  |
| NO[C@@H](C=C=O)CN[C@@H](F)Cl | 3.54 ± 0.03 | 1.51 ± 0.03 |  |

* * *

Reactions of CC(C)[C@H]1S[C@H](SCBr)C1=N

| product | barrier (eV) | reaction energy (eV) | kind |
|---|---|---|---|
| CC(C)C1SC=C1N.S=CBr | 1.76 ± 0.03 | 1.26 ± 0.03 |  |
| CC(C)C1SC(SCBr)=C1N | 3.26 ± 0.03 | 0.02 ± 0.03 | [1,3] hydrogen shift |